[3,3] sigmatropic shift: 6 computed examples (gas phase, electronic energies; from a machine-learned potential)

barrier, reaction energy in kJ/mol
- N/C=C1/CC=C(O)ON1 → N=C1C[C@H](C(=O)O)[C@@H]1N: 51 ± 3, -212 ± 3
- C=N[C@H]1C(=S)[C@@H]1C → C/C=C1\C=NCS1: 73 ± 2, -180 ± 2
- C=C(C)OC(C)(Cl)C#CF → CC(=O)CC(F)=C=C(C)Cl: 83 ± 3, -156 ± 3
- COC1=C=COCN=C1C → C=NC1(C)C(C=O)=C1OC: 129 ± 3, 45 ± 3
- CC=C=NC(=O)C(C)=N → CC(=C=O)NC(C)C#N: 152 ± 3, -9 ± 3
- Cc1ccc(C[N]([N+]#N)[Al-]([Cl])([Cl])[Cl])cc1 → C=C1C=CC(C)=CC1N=[N+]=[N][Al-]([Cl])([Cl])[Cl]: 173 ± 5, 160 ± 4